Computed reactions, easiest found (gas phase, electronic energies; products apart; closed-shell steps only; ±0.7 kcal/mol)

reaction, reaction energy, barrier (kcal/mol)
CC#CC(Cl)CCC(C)=O>>CC#C/C=C\CC(C)=O.Cl,14.4,53.3
CC#CC(Cl)CCC(C)=O>>C=C=C=CCCC(C)=O.Cl,27.1,55.7
CC#CC(Cl)CCC(C)=O>>CC1=C=C(Cl)CCC1(C)O,18.8,61.6
CC#CC(Cl)CCC(C)=O>>C=C(O)CCC(Cl)C#CC,12.7,70.2
ClCC(Cl)Cc1ccco1>>Cl.ClC/C=C/c1ccco1,15.9,61.8
ClCC(Cl)Cc1ccco1>>Cl.Cl/C=C/Cc1ccco1,20.4,63.0
ClCC(Cl)Cc1ccco1>>Cl.Cl/C=C\Cc1ccco1,20.0,63.7
ClCC(Cl)Cc1ccco1>>C=C(Cl)Cc1ccco1.Cl,18.3,67.5
ClCC(Cl)Cc1ccco1>>C=C1CC=CO1.Cl/C=C\Cl,45.7,75.0
ClCC(Cl)Cc1ccco1>>ClC[C@]1(Cl)C[C@@]12C=CCO2,30.6,81.2
ClCC(Cl)Cc1ccco1>>ClC(Cl)CCc1ccco1,1.7,83.8
ClCC(Cl)Cc1ccco1>>O=CCC=C=CC(Cl)CCl,34.5,110.5